Calculated reaction path (gas phase, no zero-point energy; from a machine-learned potential, ±0.4 kcal/mol)

CC1(C)CC(=O)CC(=O)O1 → C=C(C)CC(=O)CC(=O)O

20
reactant, positions in Å
C 0.502 -1.891 1.038
C 0.299 -0.555 0.358
C 1.367 0.443 0.780
C -1.106 -0.021 0.618
C -1.308 1.254 -0.148
O -1.807 2.250 0.320
C -0.818 1.214 -1.578
C 0.033 0.030 -1.997
O 0.316 -0.161 -3.146
O 0.459 -0.838 -1.055
H -0.252 -2.603 0.710
H 1.486 -2.289 0.793
H 0.430 -1.773 2.119
H 1.258 1.394 0.257
H 2.354 0.043 0.561
H 1.293 0.639 1.848
H -1.830 -0.761 0.266
H -1.270 0.160 1.677
H -0.267 2.129 -1.794
H -1.685 1.222 -2.242

20
transition state, 52.1 kcal/mol above the reactant
C 0.579 -1.940 0.970
C 0.396 -0.493 0.679
C 1.499 0.368 0.583
C -0.993 0.075 0.824
C -1.305 1.272 -0.081
O -1.580 2.349 0.388
C -1.252 1.028 -1.586
C 0.007 0.212 -1.786
O 1.103 0.840 -1.942
O -0.042 -0.987 -1.439
H -0.216 -2.536 0.536
H 1.542 -2.289 0.606
H 0.558 -2.060 2.057
H 1.542 0.575 -0.677
H 2.464 -0.060 0.829
H 1.343 1.393 0.907
H -1.721 -0.711 0.624
H -1.112 0.422 1.853
H -1.236 1.986 -2.094
H -2.126 0.442 -1.870

20
product, 10.0 kcal/mol relative to the reactant
C 0.731 -1.819 1.320
C 0.460 -0.366 1.086
C 1.425 0.555 1.050
C -1.005 -0.014 0.915
C -1.187 1.230 0.086
O -1.347 2.323 0.575
C -1.198 1.075 -1.436
C -0.211 0.068 -1.954
O 0.845 0.655 -2.541
O -0.330 -1.127 -1.865
H 0.432 -2.398 0.445
H 1.785 -2.000 1.521
H 0.148 -2.184 2.167
H 1.434 -0.059 -2.820
H 2.457 0.273 1.201
H 1.215 1.604 0.892
H -1.507 -0.850 0.427
H -1.463 0.154 1.889
H -1.038 2.052 -1.880
H -2.194 0.713 -1.696

Changing bonds at start, saddle and product (Å; atoms numbered as listed): C2–O10 1.45, 2.22, 3.15; C3–H14 1.09, 1.28, 3.92; O9–H14 3.86, 1.37, 0.97